Computed reactant, transition state and product (gas phase, no zero-point energy; from a machine-learned potential, ±0.6 kcal/mol)

CC/C(N)=C(\F)C(=N)N → CCC(=N)C(F)=C(N)N ([1,5] hydrogen shift)

Reactant (Å):
C 1.136 1.470 1.897
C 1.661 0.524 0.818
C 0.621 0.257 -0.231
N 0.589 1.110 -1.302
C -0.303 -0.712 -0.057
F -0.264 -1.429 1.111
C -1.376 -1.094 -0.960
N -1.536 -0.451 -2.067
N -2.114 -2.183 -0.553
H 0.786 2.401 1.454
H 0.305 1.011 2.428
H 1.917 1.705 2.619
H 1.975 -0.415 1.268
H 2.535 0.963 0.331
H 1.473 1.491 -1.588
H -0.065 0.846 -2.032
H -2.298 -0.845 -2.612
H -3.020 -2.287 -0.972
H -2.056 -2.430 0.419

Transition state (Å), 11.4 kcal/mol above it:
C 1.180 1.434 1.897
C 1.716 0.537 0.783
C 0.657 0.243 -0.241
N 0.578 0.906 -1.386
C -0.307 -0.722 0.025
F -0.270 -1.409 1.210
C -1.328 -1.055 -0.875
N -1.398 -0.373 -2.004
N -2.173 -2.097 -0.578
H 0.804 2.372 1.489
H 0.364 0.942 2.423
H 1.964 1.663 2.617
H 2.079 -0.398 1.208
H 2.554 1.020 0.280
H 1.322 1.565 -1.554
H -0.445 0.428 -2.023
H -2.074 -0.684 -2.684
H -3.083 -2.059 -1.001
H -2.174 -2.383 0.385

Product (Å), at +3.3 kcal/mol:
C 1.171 1.376 1.931
C 1.743 0.528 0.795
C 0.726 0.319 -0.299
N 0.727 0.979 -1.411
C -0.314 -0.641 -0.041
F -0.260 -1.286 1.171
C -1.338 -0.999 -0.858
N -1.593 -0.360 -2.043
N -2.191 -2.039 -0.542
H 0.830 2.339 1.554
H 0.326 0.875 2.400
H 1.926 1.555 2.694
H 2.074 -0.434 1.184
H 2.608 1.028 0.356
H 1.532 1.597 -1.452
H -0.844 0.280 -2.303
H -1.913 -0.971 -2.777
H -3.150 -1.858 -0.792
H -2.096 -2.361 0.407

Changing bonds at start, saddle and product (Å; atoms numbered as listed): N4–H16 1.02, 1.30, 1.94; N8–H16 1.96, 1.24, 1.02